Calculated reaction path (gas phase, electronic energies; machine-learned potential, ±2 kJ/mol)

N=C=C(O)CP(N)S → N=C=C(O)CP([NH3+])[S-] ([1,3] hydrogen shift)

Start (Å)
N -1.854 2.448 0.624
C -1.585 1.405 0.027
C -1.236 0.256 -0.510
O -2.215 -0.665 -0.842
C 0.181 -0.081 -0.840
P 0.769 -1.515 0.171
N 0.912 -0.725 1.647
S 2.696 -1.739 -0.693
H -2.108 3.220 0.008
H -1.987 -1.503 -0.427
H 0.268 -0.369 -1.889
H 0.833 0.779 -0.664
H 1.059 -1.319 2.446
H 1.451 0.126 1.712
H 2.994 -0.436 -0.829

Saddle point (Å), 108 kJ/mol above the start
N -1.373 2.470 0.692
C -1.345 1.408 0.066
C -1.217 0.231 -0.511
O -2.318 -0.601 -0.610
C 0.083 -0.236 -1.080
P 0.761 -1.628 -0.053
N 1.286 -0.513 1.284
S 2.744 -1.700 -0.613
H -1.676 3.271 0.138
H -2.049 -1.482 -0.331
H -0.055 -0.619 -2.093
H 0.824 0.565 -1.115
H 1.377 -0.992 2.174
H 0.717 0.323 1.407
H 2.423 -0.614 0.586

Product (Å), +33 kJ/mol from the start
N -1.141 2.491 0.665
C -1.193 1.429 0.036
C -1.123 0.244 -0.536
O -2.244 -0.561 -0.571
C 0.138 -0.272 -1.147
P 0.790 -1.726 -0.164
N 1.143 -0.496 1.333
S 2.627 -2.037 -0.775
H -1.439 3.305 0.126
H -1.955 -1.466 -0.407
H -0.051 -0.649 -2.153
H 0.910 0.497 -1.216
H 1.355 -1.039 2.163
H 0.378 0.150 1.525
H 1.984 0.013 1.063

Changing bonds at start, saddle and product (Å; atoms numbered as listed): S8–H15 1.34, 1.65, 2.83; N7–H15 3.25, 1.34, 1.02


C=C(B(C)O)C(OC)=C(N)N → C=C(B(C)O)C(OC)C(=N)N

Start (Å)
C -0.700 1.723 0.674
C 0.070 0.645 0.410
B 1.552 0.607 0.975
C 2.120 1.716 1.934
O 2.382 -0.402 0.619
C -0.434 -0.494 -0.359
O 0.491 -1.173 -1.173
C 0.736 -0.476 -2.394
C -1.664 -1.057 -0.302
N -2.723 -0.571 0.464
N -1.984 -2.155 -1.093
H -0.330 2.524 1.298
H -1.690 1.851 0.254
H 1.456 1.923 2.773
H 3.095 1.435 2.325
H 2.237 2.660 1.394
H 1.942 -0.989 -0.013
H 1.481 -1.047 -2.942
H 1.116 0.527 -2.194
H -0.183 -0.407 -2.976
H -3.251 -1.312 0.902
H -2.418 0.099 1.156
H -1.174 -2.689 -1.363
H -2.729 -2.727 -0.734

Saddle point (Å), 151 kJ/mol above the start
C -0.195 1.912 -0.160
C 0.367 0.746 0.184
B 1.321 0.433 1.458
C 1.645 1.551 2.536
O 1.672 -0.831 1.499
C 0.169 -0.583 -0.522
O 0.521 -0.773 -1.873
C -0.127 0.101 -2.785
C -1.013 -1.332 -0.173
N -1.604 -1.149 1.006
N -1.453 -2.272 -1.006
H 0.035 2.798 0.420
H -0.868 2.049 -0.998
H 0.727 1.961 2.968
H 2.252 1.156 3.349
H 2.175 2.401 2.097
H 0.975 -1.137 0.233
H 0.065 -0.291 -3.781
H 0.272 1.111 -2.713
H -1.207 0.128 -2.611
H -2.172 -1.869 1.413
H -1.161 -0.497 1.634
H -0.881 -2.433 -1.818
H -2.117 -2.966 -0.720

Product (Å), -1 kJ/mol from the start
C -0.748 1.553 0.117
C 0.149 0.584 0.344
B 0.954 0.592 1.710
C 1.784 1.837 2.183
O 0.904 -0.514 2.479
C 0.291 -0.673 -0.510
O 0.492 -0.538 -1.911
C -0.200 0.468 -2.629
C -0.826 -1.664 -0.187
N -0.974 -1.995 1.041
N -1.556 -2.088 -1.258
H -0.803 2.400 0.790
H -1.467 1.544 -0.688
H 1.202 2.758 2.102
H 2.140 1.736 3.206
H 2.649 1.976 1.530
H 1.201 -1.181 -0.186
H 0.066 0.312 -3.672
H 0.113 1.465 -2.327
H -1.284 0.380 -2.521
H -1.714 -2.675 1.182
H 0.267 -1.174 2.125
H -1.098 -1.998 -2.149
H -2.140 -2.895 -1.135

Bond lengths, start to saddle to product (Å; atoms in order): O5–H17 0.97, 1.48, 2.76; N10–H22 1.01, 1.01, 1.84; O5–H22 4.86, 2.86, 0.98; C6–H17 2.45, 1.24, 1.09


C/N=C(\Br)SC → CBr.CN=C=S (loss of bromomethane)

Start (Å)
C -1.265 0.868 -2.027
N -0.448 -0.145 -1.407
C 0.046 -0.073 -0.267
Br -0.219 1.446 0.948
S 1.100 -1.359 0.291
C 1.301 -1.066 2.055
H -2.163 0.395 -2.416
H -0.718 1.287 -2.870
H -1.536 1.669 -1.338
H 0.341 -1.024 2.558
H 1.875 -0.166 2.250
H 1.854 -1.937 2.405

Saddle point (Å), 261 kJ/mol above the start
C -1.451 0.163 -2.035
N -0.230 -0.407 -1.582
C 0.664 -0.634 -0.868
Br -0.891 0.945 1.272
S 1.919 -0.987 0.076
C 1.392 -0.120 2.375
H -1.883 0.673 -1.169
H -1.245 0.869 -2.833
H -2.109 -0.624 -2.390
H 2.296 -0.705 2.387
H 1.500 0.950 2.416
H 0.534 -0.548 2.862

Product (Å), -4 kJ/mol from the start
C -1.094 -0.075 -2.105
N 0.146 -0.714 -1.817
C 1.084 -0.963 -1.145
Br -0.951 1.047 1.599
S 2.386 -1.368 -0.329
C 0.596 0.423 2.589
H -1.484 0.385 -1.200
H -0.942 0.685 -2.867
H -1.801 -0.811 -2.477
H 1.191 -0.181 1.915
H 1.137 1.299 2.921
H 0.228 -0.155 3.426

Bond lengths, start to saddle to product (Å; atoms in order): C3–Br4 1.96, 3.08, 3.96; S5–C6 1.80, 2.51, 3.86; Br4–C6 3.14, 2.75, 1.94